Loss of hydrogen chloride: 8 computed examples (electronic energies, gas phase; products apart; closed-shell steps only)

(reaction energy, barrier; eV)
C[C@H](O)[C@@H](S)[C@@H](O)[C@@](C)(N)Cl>>CC(=N)[C@H](O)[C@H](S)[C@H](C)O.Cl  0.56 ± 0.03  1.11 ± 0.03
N[Si@H]1C[C@](Cl)(CO)C2=C1C2>>Cl.N[SiH]1C/C(=C\O)C2=C1C2  0.48 ± 0.03  1.65 ± 0.03
O[C@H]1[C@H](Cl)CP1Cl>>Cl.O=CC1CP1Cl  0.43 ± 0.02  1.76 ± 0.02
O[C@H]1C=CP[C@H]1Cl>>Cl.OC1C=CP=C1  0.61 ± 0.02  2.11 ± 0.02
CC(=S)Cl>>C=C=S.Cl  1.01 ± 0.01  2.12 ± 0.01
C[C@@H](CCCl)N(O)[C@H](C)S>>C=C[C@H](C)N(O)[C@H](C)S.Cl  0.86 ± 0.03  2.59 ± 0.03
CC(C)=CC#CCCl>>C=C=C=C=C(C)C.Cl  1.48 ± 0.03  2.90 ± 0.02
C#CCN=C=C(Cl)C=O>>C#C/C=N\C#CC=O.Cl  1.12 ± 0.03  2.99 ± 0.03